Computed reactions and their energies (gas phase, no zero-point energy; products apart; closed-shell steps only; from a machine-learned potential, ±2 kJ/mol)

Start: CO[C@H]1C=COC[C@@H]1C
* C=O.CC1C=CCOC1, reaction energy 64 kJ/mol
* C=CC.CO/C=C/C=O, reaction energy 90 kJ/mol
* C=CC.CO/C=C\C=O, reaction energy 107 kJ/mol
* C=C(C)C(CC=O)OC, reaction energy 16 kJ/mol
* C=C(C)C(/C=C\O)OC, reaction energy 38 kJ/mol
* C=C[C@H](OC)[C@@H](C)C=O, reaction energy 28 kJ/mol
* C#C[C@H](OC)[C@@H](C)CO, reaction energy 124 kJ/mol
Start: CC(S)C#CC=N
* CC1SC1=C=CN, reaction energy 16 kJ/mol
* CC(S)=C=C=CN, reaction energy 19 kJ/mol
* NC=C=C1CC1S, reaction energy 81 kJ/mol
* C#CC(C)S.[C-]#[NH+], reaction energy 110 kJ/mol
Start: NC(=S)C(F)C(=O)NCS
* N=C(S)C(F)C(=O)NCS, reaction energy 53 kJ/mol
* C=S.N=C(O)C(F)C(N)=S, reaction energy 157 kJ/mol
* N=C=S.O/C(=C/F)NCS, reaction energy 193 kJ/mol
* NC(=S)C(F)/C(O)=N\CS, reaction energy 75 kJ/mol
* NC(=S)[C@H](F)[C@@]1(O)NCS1, reaction energy 88 kJ/mol
* C=NC(=O)C(F)C(N)=S.S, reaction energy 136 kJ/mol
Start: CC#CC(C)(N)CS
* C=S.CC=C=C(C)N, reaction energy 117 kJ/mol
* C[C@H]1SC[C@]2(C)[NH2+][C-]12, reaction energy 100 kJ/mol
* CC#C/C(C)=C/S.N, reaction energy 51 kJ/mol
* C#CC.CC(=N)CS, reaction energy 80 kJ/mol
* CC#CCC(C)(N)S, reaction energy -4 kJ/mol
* C=S.CC#CC(C)N, reaction energy 124 kJ/mol
* C/C=C1/NC1(C)CS, reaction energy 32 kJ/mol
Start: C[C@H]1C(N(C)C)[C@@H]1C
* C[C-]1[C@H]([NH+](C)C)[C@@H]1C, reaction energy 278 kJ/mol
* C=CC(CC)N(C)C, reaction energy -7 kJ/mol
* CC(C)/C=C/N(C)C, reaction energy -37 kJ/mol
Start: CN([C@H](N)O)[C@@](C)(S)Cl
* CC(=S)N(C)C(N)O.Cl, reaction energy -22 kJ/mol
Start: CC#CCC(C)(N)[SiH2]C
* C=C=CC.C[SiH2]C(C)=N, reaction energy 90 kJ/mol
* C/C=C1/C[C@](C)(N)[Si@H]1C, reaction energy -61 kJ/mol
* C=C(N)[SiH2]C.C=C=CC, reaction energy 94 kJ/mol
* C/[SiH]=C(\C)N.C=C=CC, reaction energy 185 kJ/mol
* C.CC#CCC(=N)[SiH2]C, reaction energy 68 kJ/mol
* C[SiH2]C1(C)CC=C(C)N1, reaction energy -110 kJ/mol
Start: CC[C@H]1[C@@H](C)N[C@]1(C)O
* CC[C@H](C(C)=O)[C@@H](C)N, reaction energy -53 kJ/mol
* CCCC(C)NC(C)=O, reaction energy -113 kJ/mol